Calculated reactions (electronic energies, gas phase; relative to the pair in contact)

**C=CCC1CO1.[BH4-]**
→ B.C=CCC(C)[O-]: activation energy 20.1 ± 0.5 kcal/mol
→ B.C=CCCC[O-]: activation energy 23.7 ± 0.5 kcal/mol
→ C=CCC(=C)O.[BH4-]: activation energy 47.6 ± 0.6 kcal/mol
→ C=CC/C=C\O.[BH4-]: activation energy 48.3 ± 0.5 kcal/mol

---

**C=C(C)C1CO1.[BH4-]**
→ B.C=C(C)C(C)[O-]: activation energy 19.0 ± 0.5 kcal/mol
→ B.C=C(C)CC[O-]: activation energy 24.4 ± 0.5 kcal/mol
→ B.CC(C)=CC[O-]: activation energy 32.9 ± 0.5 kcal/mol
→ C=C(C)/C=C\O.[BH4-]: activation energy 42.9 ± 0.6 kcal/mol
→ C=CC(=C)C.[BH3-]O: activation energy 43.2 ± 0.5 kcal/mol
→ B.C=C(C)C([CH2-])O: activation energy 47.4 ± 0.5 kcal/mol

---

**FC1CO1.[BH4-]**
→ B.CC([O-])F: activation energy 12.6 ± 0.3 kcal/mol
→ B.[O-]CCF: activation energy 29.1 ± 0.3 kcal/mol
→ C=C(O)F.[BH4-]: activation energy 41.3 ± 0.4 kcal/mol
→ B.C1CO1.[F-]: activation energy 47.6 ± 0.4 kcal/mol  (loss of fluoride)
→ B.OC[CH-]F: activation energy 54.7 ± 0.4 kcal/mol
→ C=CF.[BH2-]=O.[H][H]: activation energy 59.8 ± 2.0 kcal/mol  (loss of hydrogen)